Calculated reactions (gas phase, electronic energies; closed-shell steps only; ±0.6 kcal/mol)

Reactant: CC(=O)SCN(N)CF
Product: CC(=O)S/C=N\CF.N
Barrier: 65 kcal/mol

Reactant: CC(=O)SCN(N)CF
Product: C=C=O.NN(CF)CS
Barrier: 68 kcal/mol

Reactant: CC(=O)SCN(N)CF
Product: CC(=O)SCN([NH3+])[CH-]F
Barrier: 72 kcal/mol

Reactant: CC(=O)SCN(N)CF
Product: C=C(O)SCN(N)CF
Barrier: 74 kcal/mol

Reactant: CC(=O)SCN(N)CF
Product: C[C]O.NN(C=S)CF
Barrier: 78 kcal/mol

Reactant: CC(=O)SCN(N)CF
Product: C.O=C1NN(CF)CS1
Barrier: 103 kcal/mol